Calculated barriers (electronic energies, gas phase; relative to separate molecules)

CC[C@H]1C(O)=C[C@@H]1[SiH3]

| product | barrier (kJ/mol) | kind |
|---|---|---|
| CC/C=C(O)\C=C/[SiH3] | 151 ± 2 | ring opening |
| C=C.OC1=CC([SiH3])C1 | 252 ± 2 | loss of ethylene |
| CC[C@H]1C(=O)C[C@@H]1[SiH3] | 279 ± 2 |  |
| CCCC([SiH3])C=C=O | 315 ± 2 |  |
| CCC1C=CC1=O.[SiH4] | 356 ± 2 |  |


CC(=N)C#CBr.N[C@H]1N[C@@H]2C[C@H]12

| product | barrier (kJ/mol) | kind |
|---|---|---|
| C[C@@](N)(C#CBr)N[C@H]1N[C@@H]2C[C@H]12 | 192 ± 4 | addition |
| CC(=C=CBr)N[C@]12C[C@H]1N[C@@H]2N | 285 ± 4 | addition |


C/N=C(\Cl)NN

| product | barrier (kJ/mol) | kind |
|---|---|---|
| CN=C=NN.Cl | 131 ± 2 | loss of hydrogen chloride |
| CN/C(Cl)=N/N | 203 ± 2 | [1,3] hydrogen shift |


C=CO/C(C)=N/CO

| product | barrier (kJ/mol) | kind |
|---|---|---|
| C=CN(CO)C(C)=O | 192 ± 2 | [1,3] shift of a group |
| C#C.CC(=O)NCO | 211 ± 2 | loss of acetylene |
| C=COC(=C)N=C.O | 236 ± 2 | loss of water |
| C=C=NCO.CC=O | 289 ± 3 | loss of acetaldehyde |


CC(C)(C)CC#N.P

| product | barrier (kJ/mol) | kind |
|---|---|---|
| CC(C)(C)CC(=N)P | 226 ± 2 | addition |
| CC(C)(C)C[C]NP | 293 ± 3 | addition |


CCC(C)(C)CC(N)=S

| product | barrier (kJ/mol) | kind |
|---|---|---|
| CCC(C)(C)CC(=N)S | 161 ± 3 | [1,3] hydrogen shift |
| C=C(N)S.CC=C(C)C | 240 ± 3 |  |
| C=C(C)CC.C=C(N)S | 248 ± 3 |  |
| CC1(C)CCC(N)(S)C1 | 300 ± 3 |  |
| CCC(C)(C)/C=C(\[NH3+])[S-] | 338 ± 3 | [1,3] hydrogen shift |
| CC1(C)CCC([NH3+])([S-])C1 | 344 ± 3 |  |
| CCC(C)(C)C.N=C=S | 387 ± 3 |  |